Calculated start, saddle point and product (gas phase, electronic energies; from a machine-learned potential, ±0.7 kcal/mol)

ClC12CCC=C1C=CCS2 → C1=CC2=C(CC=C2)SC1.Cl (loss of hydrogen chloride)

19
reactant, positions in Å
Cl -1.33 0.85 -1.59
C -0.54 -0.38 -0.49
C 0.08 -1.49 -1.34
C 1.49 -0.96 -1.66
C 1.76 -0.03 -0.51
C 0.64 0.28 0.16
C 0.48 1.14 1.31
C -0.69 1.28 1.96
C -1.96 0.57 1.61
S -1.72 -0.98 0.71
H -0.52 -1.72 -2.21
H 0.16 -2.38 -0.71
H 1.50 -0.41 -2.60
H 2.22 -1.76 -1.74
H 2.74 0.35 -0.27
H 1.35 1.69 1.66
H -0.75 1.96 2.80
H -2.50 0.29 2.51
H -2.61 1.22 1.02

19
transition state, 32 kcal/mol above the reactant
Cl -0.94 0.82 -2.51
C -0.31 -0.82 0.00
C 0.19 -1.69 -1.10
C 1.32 -0.82 -1.65
C 1.69 0.02 -0.56
C 0.67 0.10 0.38
C 0.54 0.95 1.56
C -0.65 1.18 2.10
C -1.93 0.73 1.44
S -1.83 -0.95 0.74
H -0.58 -1.95 -1.82
H 0.62 -2.60 -0.67
H 0.59 -0.03 -2.26
H 2.08 -1.25 -2.28
H 2.59 0.62 -0.53
H 1.44 1.34 2.01
H -0.74 1.77 3.00
H -2.76 0.70 2.15
H -2.19 1.39 0.61

19
product, +10 kcal/mol relative to the reactant
Cl -0.81 1.30 -2.87
C -0.26 -0.90 0.07
C 0.21 -1.73 -1.08
C 1.52 -1.07 -1.43
C 1.75 -0.04 -0.59
C 0.64 0.08 0.36
C 0.52 0.95 1.51
C -0.66 1.12 2.12
C -1.93 0.56 1.53
S -1.72 -1.15 0.97
H -0.50 -1.70 -1.91
H 0.35 -2.77 -0.81
H 0.21 0.82 -2.26
H 2.17 -1.40 -2.23
H 2.62 0.61 -0.60
H 1.42 1.41 1.91
H -0.74 1.72 3.02
H -2.73 0.54 2.26
H -2.25 1.16 0.67

Changing bonds at start, saddle and product (Å; atoms numbered as listed): Cl1–C2 1.83, 3.06, 3.71; C4–H13 1.09, 1.24, 2.44; Cl1–H13 3.26, 1.77, 1.28